Calculated reactions (gas phase, electronic energies; relative to separate molecules; closed-shell steps only; from a machine-learned potential)

Reactions of CCC1(CNN)OCO1
- C=O.CCC(=O)CNN: barrier 42.3 ± 0.6 kcal/mol  (retro-[2+2] cycloaddition)
- CCC1(C=N)OCO1.N: barrier 60.2 ± 0.6 kcal/mol  (loss of ammonia)


Reactions of C=C(Br)C(C)(CF)C(=O)CO
- C[C@]1(Br)OCC(=O)[C@]1(C)CF: barrier 57.8 ± 0.8 kcal/mol
- C[C@@]1(Br)[C@H](O)C(=O)[C@]1(C)CF: barrier 61.8 ± 2.2 kcal/mol
- C[C@]1(CF)C(=O)COC[C@H]1Br: barrier 72.9 ± 0.8 kcal/mol
- C[C@]1(CF)C(=O)COC[C@@H]1Br: barrier 73.6 ± 0.8 kcal/mol
- C=C(Br)C(C)(CF)/C(O)=C/O: barrier 83.1 ± 0.8 kcal/mol  ([1,3] hydrogen shift)
- C=C(Br)C(C)(C=O)CF.C=O: barrier 104.2 ± 2.2 kcal/mol  (loss of formaldehyde)


Reactions of C=N[C@@H]1[C@H]2C[C@H]21.O=c1[nH][nH]c(=S)o1
- C=NC(Oc1n[nH]c(=S)o1)C1CC1: barrier 16.6 ± 0.9 kcal/mol


Reactions of CNC(=O)C1=NC(C)C=NC1
- C#[N+][CH-]/C(=N\CC)C(=O)NC: barrier 105.0 ± 0.8 kcal/mol